Loss of hydrogen fluoride: 12 computed examples (gas phase, electronic energies; products apart; closed-shell steps only)

(reaction energy; kcal/mol)
- FCCC(F)Cl → C=CC(F)Cl.F: 14.9 ± 0.4
- C=CCC(Cl)CCC(F)F → C=CCC(Cl)C/C=C\F.F: 22.0 ± 0.7
- FCCCC([SiH3])Cl → C=CCC([SiH3])Cl.F: 13.8 ± 0.5
- C=CC(Cl)CCCF → C=CCC(Cl)C=C.F: 13.6 ± 0.6
- O[C@@H]1NNC[C@@H]1F → F.OC1C=CNN1: 7.5 ± 0.5
- C/C=C(/CN)C(F)Cl → C=C/C(=C\Cl)CN.F: 10.8 ± 0.6
- FC(Cl)CCCl → Cl/C=C/CCl.F: 16.4 ± 0.4
- CC(=O)CC(Cl)CCC(F)(F)F → CC(=O)CC(Cl)CC=C(F)F.F: 32.2 ± 0.8
- CN(S)C(F)(S)NCF → CN(S)C(=S)NCF.F: -10.7 ± 0.6
- FC1(Cl)N=NCCP1Br → ClC1=NN=CCP1Br.F: -0.9 ± 0.6
- FC(F)(F)OCCCCl → F.FC1(F)OCCC1Cl: 7.0 ± 0.6
- CN(S)C(F)(S)NCF → CN(S)/C(S)=N/CF.F: 4.0 ± 0.6